Computed reactions, easiest found (gas phase, electronic energies; reactants and products apart; ±0.8 kcal/mol)

reaction, reaction energy, barrier (kcal/mol)
CC1(CO)NCO1 >> C=O.CC(=N)CO  +4  36
CC1(CO)NCO1 >> C=N.CC(=O)CO  +1  39
CC(=C=O)c1ccncc1.S >> C/C(C(=O)S)=C1\C=CN=CC1  -1  35
CC(=C=O)c1ccncc1.S >> CC(C(=O)S)c1ccncc1  -28  39
CC(=C=O)c1ccncc1.S >> CC(=C=O)C1=CC=NCC1S  +12  61
CC(=C=O)OC(F)(F)F.Cl >> CC(OC(F)(F)F)C(=O)Cl  -36  18
CC(=C=O)OC(F)(F)F.Cl >> CC(Cl)OC(F)(F)F.[C-]#[O+]  -28  35
CC(=C=O)OC(F)(F)F.Cl >> C/C(OC(F)(F)F)=C(/O)Cl  -18  38
CC(=C=O)c1ccc(Cl)cc1.O=[N+]([O-])O >> CC1(c2ccc(Cl)cc2)ON(O)OC1=O  -25  33
CC(=C=O)c1ccc(Cl)cc1.O=[N+]([O-])O >> CC(=C=O)C1=CC=C(Cl)[C@H]2ON(O)O[C@@H]12  +22  47
CC(=C=O)c1ccc(Cl)cc1.O=[N+]([O-])O >> CC(=C=O)C1=C[C@H]2ON(O)O[C@@]2(Cl)C=C1  +21  48
CC(=C=O)c1ccc(Cl)cc1.O=[N+]([O-])O >> CC(=C=O)[C@]12C=CC(Cl)=C[C@H]1ON(O)O2  +26  49